Lowest calculated barriers found (gas phase, electronic energies; reactants and products apart; from a machine-learned potential, ±0.8 kcal/mol)

reaction, barrier, reaction energy (kcal/mol)
BC.O=C(Cl)C[SiH3]>>CBCl.O=CC[SiH3],8,-28
BC.O=C(Cl)C[SiH3]>>CBOC(Cl)C[SiH3],8,-47
BC.O=C(Cl)C[SiH3]>>C[BH2-]CC#[O+].[SiH3]Cl,31,-4
BC.C=CCCC(=O)Cl>>C=CCCC=O.CBCl,7,-27
BC.O=CCC(=O)Cl>>CBOC(Cl)CC=O,6,-50
BC.O=CCC(=O)Cl>>CBCl.O=CCC=O,9,-29
BC.O=CCC(=O)Cl>>BOC(C)(Cl)CC=O,19,-41
BC.O=C(Cl)Cc1ccco1>>CBC1CC=C(CC(=O)Cl)O1,7,-16
BC.O=C(Cl)Cc1ccco1>>CBCl.O=CCc1ccco1,8,-29
BC.O=C(Cl)Cc1ccco1>>BC[C@@H]1C=C[C@@H](CC(=O)Cl)O1,44,-3
O=C(Cl)CC(F)F.O=[N+]([O-])O>>Cl.O=C=CC(F)F.O=[N+]([O-])O,39,28
O=C(Cl)CC(F)F.O=[N+]([O-])O>>CC(F)F.O=C(Cl)O[N+](=O)[O-],84,6
C=C(C)CC(=O)Cl.C=[N+](C)[O-]>>C=C(C)CC(=O)ON(C)CCl,9,-24
C=C(C)CC(=O)Cl.C=[N+](C)[O-]>>C=C(C)CC1(Cl)OO1.C=NC,48,45
C=C(C)CC(=O)Cl.C=[N+](C)[O-]>>C=C(C)COC(=O)Cl.C=NC,50,-32
C=C(C)CC(=O)Cl.C=[N+](C)[O-]>>C=NC.CC1(CC(=O)Cl)CO1,50,-20
C=[N+](C)[O-].O=C(Cl)CC1CC1>>C=NC.ClC1(CC2CC2)OO1,47,44
C=[N+](C)[O-].O=C(Cl)CC1CC1>>CN(O)C[C@@H]1C[C@@H]1CC(=O)Cl,48,-21
C=[N+](C)[O-].N#CCCC(=O)Cl>>CN(CCl)OC(=O)CCC#N,10,-23
C=[N+](C)[O-].N#CCCC(=O)Cl>>CN1CN=C(CCC(=O)Cl)O1,13,-26